[1,4] shift of a group, calculated (gas phase, no zero-point energy; closed-shell steps only; ±0.6 kcal/mol)

(barrier, reaction energy; kcal/mol)
CC[BH-]1SC12NOC2=[N+](C)C → CC[BH-]1[S+]2NC12C(=O)N(C)C: 12.0, -33.4
CN(C=C=O)C(N)O → CN(C=[NH2+])/C=C(/[O-])O: 21.2, -10.2
CC1(CCl)C[SH+]1 → CC1(S)C[Cl+]C1: 33.7, 29.4
CC#CN(CF)C(=O)O → C=[N+](/[C-]=C(/C)F)C(=O)O: 68.5, 41.8